[R]CC(OC(C)=O)B(O)O (loss of ketene): computed barriers for 6 substituents R (gas phase, electronic energies; products apart; closed-shell steps only; lowest routes found; from a machine-learned potential, ±0.8 kcal/mol)

R = amino: CC(=O)OC(CN)B(O)O → C=C=O.NCC(O)B(O)O

R,barrier / kcal/mol,reaction energy / kcal/mol
methoxycarbonyl,75.6,37.5
amino,79.0,41.4
H,79.7,40.0
cyclopropyl,80.8,43.8
ethyl,83.2,41.5
oxiranyl,84.2,40.0